Calculated start, saddle point and product (gas phase, no zero-point energy; from a machine-learned potential, ±0.8 kcal/mol)

O=C(O)CN(C#[O+])[B-](F)(F)F → O=C1OC(O)C=[N+]1[B-](F)(F)F

Start (Å)
C -0.23 0.65 0.35
N 0.17 -0.66 -0.11
C 0.41 -1.00 -1.28
O 0.67 -1.49 -2.28
C -0.37 1.62 -0.78
O -0.15 1.34 -1.93
O -0.76 2.82 -0.35
H -1.17 0.56 0.89
H 0.52 1.02 1.06
H -0.84 3.40 -1.13
B 0.32 -1.91 1.17
F 1.27 -1.37 1.97
F -0.92 -1.91 1.69
F 0.68 -3.00 0.48

Saddle point (Å), 50 kcal/mol above the start
C 0.15 0.67 0.51
N 0.28 -0.58 0.02
C -0.04 -0.58 -1.31
O -0.10 -1.41 -2.14
C -0.27 1.52 -0.52
O -0.41 0.82 -1.64
O -0.24 2.84 -0.54
H -1.18 1.08 0.41
H 0.43 0.94 1.52
H -0.72 3.16 -1.32
B 0.41 -1.90 1.02
F 0.81 -1.32 2.20
F -0.85 -2.42 1.09
F 1.33 -2.72 0.46

Product (Å), 12 kcal/mol from the start
C -0.08 0.59 0.61
N 0.07 -0.58 0.15
C -0.37 -0.60 -1.24
O -0.35 -1.53 -1.96
C -0.66 1.51 -0.43
O -0.82 0.65 -1.55
O 0.25 2.52 -0.66
H -1.64 1.88 -0.16
H 0.20 0.85 1.62
H -0.13 3.16 -1.26
B 0.70 -1.92 1.03
F 0.96 -1.34 2.24
F -0.32 -2.80 1.04
F 1.79 -2.29 0.33

Changing bonds at start, saddle and product (Å; atoms numbered as listed): C1-H8 1.09, 1.39, 2.17; C3-O6 2.50, 1.48, 1.36; C5-H8 2.14, 1.37, 1.09